Computed barriers and reaction energies (electronic energies, gas phase; reactants and products apart; closed-shell steps only)

reactant: C=C(C)[C:1](C(=O)C(N)[OH:3])=[O:2]
product: C=C(C)[C@:1]1([OH:2])C(=O)[C@@H](N)[O:3]1
bonds: broken O3-H4; formed C1-O3, O2-H4
barrier: 219 ± 3 kJ/mol
reaction energy: 56 ± 3 kJ/mol

reactant: C=C(C)C(=O)C(=O)[CH:1]([NH2:2])[OH:3]
product: C=C(C)C(=O)C(=O)[CH:1]=[NH:2].[OH2:3]
bonds: broken C1-O3, N2-H4; formed O3-H4
barrier: 241 ± 3 kJ/mol
reaction energy: 62 ± 3 kJ/mol

reactant: C[C:2](C(=O)C(=O)C(N)[OH:3])=[CH2:1]
product: C[C:2]1([CH3:1])C(=O)C(=O)C(N)[O:3]1
bonds: broken O3-H4; formed C1-H4, C2-O3
barrier: 263 ± 3 kJ/mol
reaction energy: -20 ± 3 kJ/mol

reactant: C=C(C)C(=O)[C:1](C(O)[NH2:3])=[O:2]
product: C=C(C)C(=O)[C@:1]1([OH:2])[C@H](O)[NH:3]1
bonds: broken N3-H4; formed C1-N3, O2-H4
barrier: 265 ± 3 kJ/mol
reaction energy: 81 ± 3 kJ/mol


reactant: N#CC1([SH:3])CCC[C:2]1=[CH2:1]
product: N#C[C@@]12CCC[C@:2]1([CH3:1])[S:3]2
bonds: broken S3-H4; formed C1-H4, C2-S3
barrier: 222 ± 3 kJ/mol
reaction energy: -44 ± 3 kJ/mol

reactant: C=C1CCCC1([SH:1])[C:2]#[N:3]
product: C=C1CCCC12[S:1][C:2]2=[NH:3]
bonds: broken S1-H4; formed S1-C2, N3-H4
barrier: 281 ± 3 kJ/mol
reaction energy: 65 ± 3 kJ/mol

reactant: C=C1CCC[C:1]1([SH:2])[C:3]#[N:4]
product: C=C1CCC[C:1]1=[S:2].[C-:3]#[NH+:4]
bonds: broken C1-C3, S2-H5; formed N4-H5
barrier: 287 ± 3 kJ/mol
reaction energy: 144 ± 3 kJ/mol

reactant: N#CC1(S)CC[CH2:2]C1=[CH2:1]
product: N#CC1(S)CC[CH:2]=C1[CH3:1]
bonds: broken C2-H3; formed C1-H3
barrier: 319 ± 9 kJ/mol
reaction energy: -19 ± 3 kJ/mol

reactant: S[C:3]1(C#[N:4])CCC[C:2]1=[CH2:1]
product: S[C:3](=C=[NH:4])CCC[C:2]#[CH:1]
bonds: broken C1-H5, C2-C3; formed N4-H5
barrier: 328 ± 3 kJ/mol
reaction energy: 226 ± 3 kJ/mol

reactant: C=C1CC[CH2:1][C:2]1(C#N)[SH:3]
product: C=C(CC[CH3:1])[C:2](C#N)=[S:3]
bonds: broken C1-C2, S3-H4; formed C1-H4
barrier: 340 ± 3 kJ/mol
reaction energy: 46 ± 3 kJ/mol


reactant: C[CH:1](C)C(F)=[O:2].S=[C:3]=[N:4]C1CO1
product: C[C:1](C)=C(F)[O:2][C:3](=S)[NH:4]C1CO1
bonds: broken C1-H5; formed O2-C3, H5-N4
barrier: 195 ± 4 kJ/mol
reaction energy: 38 ± 4 kJ/mol

reactant: CC(C)[C:1](=O)[F:2].S=C=NC1[CH2:3][O:4]1
product: CC(C)[C:1](=O)[O:4]C(N=C=S)[CH2:3][F:2]
bonds: broken C1-F2, C3-O4; formed C1-O4, F2-C3
barrier: 248 ± 4 kJ/mol
reaction energy: -137 ± 4 kJ/mol

reactant: CC(C)[C:1](F)=[O:2].S=[C:3]=N[CH:4]1CO1
product: CC(C)[C:1](F)([OH:2])[C:3](=S)/N=[C:4]1/CO1
bonds: broken C4-H5; formed C1-C3, O2-H5
barrier: 267 ± 4 kJ/mol
reaction energy: 53 ± 4 kJ/mol

reactant: CC(C)[C:1](F)=[O:2].S=[C:3]=N[CH:4]1CO1
product: CC(C)[C:1](F)([OH:2])[C:3](=S)/N=[C:4]1\CO1
bonds: broken C4-H5; formed C1-C3, O2-H5
barrier: 284 ± 4 kJ/mol
reaction energy: 39 ± 4 kJ/mol


reactant: CC[C:3](C(Br)C(=[CH2:1])[NH2:2])=[CH2:4]
product: CC[C@:3]1([CH3:4])[C@@H](Br)C(=[NH:2])[CH2:1]1
bonds: broken N2-H5; formed C1-C3, C4-H5
barrier: 244 ± 3 kJ/mol
reaction energy: -7 ± 3 kJ/mol

reactant: CC[C:3](C(Br)C(=[CH2:1])[NH2:2])=[CH2:4]
product: CC[C@H:3]1[C@@H](Br)C(=[NH:2])[CH2:1][CH2:4]1
bonds: broken N2-H5; formed C1-C4, C3-H5
barrier: 295 ± 9 kJ/mol
reaction energy: -79 ± 3 kJ/mol

reactant: CC[C:3]([CH:2](Br)C(N)=[CH2:1])=[CH2:4]
product: CC[C:3]#[CH:4].N/C([CH3:1])=[CH:2]/Br
bonds: broken C2-C3, C4-H5; formed C1-H5
barrier: 305 ± 3 kJ/mol
reaction energy: 159 ± 3 kJ/mol

reactant: C=C(CC)C(Br)C(=[CH2:1])[NH2:2]
product: C=C(CC)C(Br)C(=[CH-:1])[NH3+:2]
bonds: broken C1-H3; formed N2-H3
barrier: 318 ± 3 kJ/mol
reaction energy: 296 ± 3 kJ/mol